Retro-[2+2] cycloaddition, calculated barrier (electronic energies, gas phase; closed-shell steps only; from a machine-learned potential)

(barrier; kcal/mol)
CN[C@@H](C)[C@@H](ON)[C@@H]1CCO1 → C=C[C@H](ON)[C@H](C)NC.C=O: 63 ± 1
C=CCN(N)C1(C)CNO1 → C=CCN(N)C(C)=O.C=N: 44 ± 2
CC(=N)C1(C)NC(=N)O1 → CC(=N)C(C)=O.N=C=N: 41 ± 1
CC(=S)C1(CN)NCO1 → C=O.CC(=S)C(=N)CN: 39 ± 1
CN1C(=O)[C@@H]2C[C@@]21C → CC1=CC1.CN=C=O: 63 ± 1
S=C1[C@@H]2C[C@@H]2N1C#CCl → C1=CC1.S=C=NC#CCl: 58 ± 1
CC(C)C1CN=N1 → C=CC(C)C.N#N: 35 ± 2
CC1(C)C(=O)OC1(N)F → CC(C)=C=O.NC(=O)F: 46 ± 1
CCCCC1(C)CCP1 → C=C.CCCCC(C)=P: 67 ± 2
CCC(C)(C)C1CNC1=O → C=CC(C)(C)CC.N=C=O: 56 ± 1